Calculated barriers for different R in [R]CS with nitrone (gas phase, no zero-point energy; reactants and products apart; lowest routes found; machine-learned potential, ±0.03 eV)

R = methoxycarbonyl: C=[N+](C)[O-].COC(=O)CS → C=NC.COC(=O)CSO

| R | barrier (eV) | reaction energy (eV) |
|---|---|---|
| isopropenyl | 2.07 | -0.97 |
| methoxycarbonyl | 1.97 | -1.01 |
| chloromethyl | 1.90 | -0.92 |
| carboxymethyl | 2.14 | -0.94 |
| cyanomethyl | 1.67 | -0.92 |
| hydroxy | 2.04 | -0.88 |